Easiest reactions found, calculated (electronic energies, gas phase; ±0.5 kcal/mol)

NC1OC=C(O)O1

| product | barrier (kcal/mol) | reaction energy (kcal/mol) | kind |
|---|---|---|---|
| N=COC=C(O)O | 17 | -3 |  |
| N=CO/C(O)=C\O | 33 | +3 |  |
| NC(O)OC=C=O | 55 | +9 |  |
| NC1OCC(=O)O1 | 57 | -30 | [1,3] hydrogen shift |